Calculated reaction path (gas phase, electronic energies; from a machine-learned potential, ±0.7 kcal/mol)

C=C(/C(ON)=C(/C)O)N(C)C → C=C(C(ON)C(C)=O)N(C)C ([1,3] hydrogen shift)

Start (Å)
C 1.61 1.03 1.02
C 0.76 0.21 0.39
C -0.64 0.58 0.13
O -1.20 1.52 0.96
N -0.96 2.86 0.43
C -1.40 0.09 -0.88
C -2.79 0.53 -1.16
O -0.96 -0.83 -1.76
N 1.14 -1.07 -0.12
C 2.58 -1.29 -0.23
C 0.52 -2.17 0.63
H 1.27 2.01 1.32
H 2.63 0.76 1.22
H -1.86 3.13 0.05
H -0.85 3.41 1.28
H -2.82 1.09 -2.09
H -3.43 -0.35 -1.29
H -3.18 1.14 -0.35
H -0.04 -1.06 -1.50
H 2.75 -2.23 -0.75
H 3.07 -1.34 0.75
H 3.03 -0.48 -0.80
H 0.92 -2.23 1.65
H 0.71 -3.11 0.12
H -0.56 -2.01 0.68

Saddle point (Å), 50 kcal/mol above the start
C 1.62 0.83 1.13
C 0.67 0.14 0.51
C -0.69 0.44 -0.00
O -1.54 1.21 0.79
N -1.20 2.62 0.64
C -0.81 0.56 -1.45
C -2.11 1.09 -2.00
O 0.08 0.17 -2.22
N 0.73 -1.33 0.28
C 1.80 -1.80 -0.61
C 0.67 -2.08 1.54
H 1.51 1.90 1.24
H 2.50 0.36 1.53
H -2.03 3.02 0.19
H -1.23 2.96 1.60
H -1.95 2.11 -2.35
H -2.40 0.48 -2.86
H -2.90 1.08 -1.25
H -0.49 -1.05 -0.06
H 1.60 -2.84 -0.87
H 2.76 -1.74 -0.10
H 1.79 -1.18 -1.50
H 1.58 -1.91 2.12
H 0.56 -3.13 1.32
H -0.19 -1.73 2.11

Product (Å), -2 kcal/mol from the start
C 1.65 0.69 -0.48
C 0.70 -0.21 -0.17
C -0.76 0.08 -0.39
O -1.37 0.71 0.74
N -0.84 2.05 0.84
C -1.12 0.80 -1.69
C -2.46 1.49 -1.71
O -0.41 0.75 -2.67
N 0.97 -1.49 0.34
C 2.37 -1.84 0.43
C 0.25 -1.85 1.55
H 1.37 1.60 -0.99
H 2.70 0.52 -0.29
H -1.52 2.49 1.45
H 0.01 1.95 1.39
H -2.37 2.45 -1.20
H -2.75 1.66 -2.74
H -3.21 0.91 -1.19
H -1.29 -0.88 -0.46
H 2.44 -2.89 0.72
H 2.90 -1.24 1.18
H 2.85 -1.70 -0.53
H 0.65 -1.32 2.43
H 0.36 -2.92 1.72
H -0.80 -1.62 1.47

Bond lengths, start to saddle to product (Å; atoms in order): O8-H19 0.98, 2.55, 2.88; C3-H19 2.38, 1.50, 1.09


CN(C)/C=C/CC(=O)O → CN(C)C1CCC(=O)O1

Start (Å)
C -0.53 -0.66 -0.60
C 0.14 -0.40 0.54
N -0.18 0.53 1.50
C -1.24 1.46 1.19
C 0.93 1.10 2.23
C -0.12 -1.77 -1.52
C 0.48 -1.32 -2.85
O 0.47 -1.99 -3.84
O 1.09 -0.12 -2.82
H -1.40 -0.08 -0.88
H 1.01 -0.99 0.78
H -1.43 2.09 2.05
H -0.99 2.11 0.33
H -2.15 0.92 0.95
H 0.57 1.54 3.16
H 1.65 0.32 2.47
H 1.45 1.88 1.66
H 0.63 -2.40 -1.04
H -0.96 -2.43 -1.77
H 0.94 0.26 -1.94

Saddle point (Å), 34 kcal/mol above the start
C -0.65 -0.38 -0.92
C 0.23 -0.10 0.17
N 0.06 0.76 1.13
C -1.16 1.55 1.23
C 1.13 1.07 2.08
C -0.41 -1.75 -1.53
C 0.86 -1.63 -2.43
O 1.44 -2.66 -2.74
O 1.14 -0.42 -2.73
H -1.67 -0.03 -0.80
H 1.20 -0.61 0.16
H -1.16 2.06 2.19
H -1.20 2.28 0.43
H -2.03 0.90 1.17
H 0.76 0.90 3.09
H 1.98 0.42 1.88
H 1.42 2.11 1.97
H -0.27 -2.55 -0.81
H -1.25 -2.02 -2.17
H -0.07 0.19 -1.76

Product (Å), -10 kcal/mol from the start
C -1.15 -1.05 -0.22
C 0.15 -0.47 0.32
N 0.05 0.74 1.05
C -0.49 1.88 0.32
C 1.32 1.10 1.68
C -0.67 -1.85 -1.42
C 0.56 -1.09 -1.88
O 1.10 -1.14 -2.95
O 1.00 -0.31 -0.88
H -1.65 -1.63 0.54
H 0.66 -1.19 0.95
H -0.53 2.72 0.99
H 0.13 2.15 -0.54
H -1.50 1.67 -0.03
H 1.15 1.92 2.37
H 1.70 0.25 2.24
H 2.07 1.41 0.95
H -0.35 -2.85 -1.14
H -1.39 -1.94 -2.23
H -1.81 -0.25 -0.54

Changing bonds at start, saddle and product (Å; atoms numbered as listed): O9-H20 0.97, 1.66, 2.83; C1-H20 2.19, 1.17, 1.09; C2-O9 3.50, 3.05, 1.47